Isomers by computed energy, eV (gas phase, electronic energies; best shapes found; machine-learned potential, ±0.03 eV)

isomer,energy
C=C=C(C)C(C)(O)C(N)=O,0.00
C=C=C(C)C(C)(O)C(=N)O,0.64
C=C1C(=C)[C@@](N)(O)[C@]1(C)O,0.77
CC#CCO/C(N)=C(\C)O,1.68